Computed reactions, easiest found (gas phase, no zero-point energy; reactants and products apart; closed-shell steps only)

# NC(O)(Br)OC=O
- Br.NC(=O)OC=O: barrier 8.8 ± 0.5 kcal/mol; energy change -4.6 ± 0.5 kcal/mol  (loss of hydrogen bromide)
- NC(=O)Br.O=CO: barrier 10.6 ± 0.5 kcal/mol; energy change -9.0 ± 0.5 kcal/mol  (loss of formic acid)
- N=C(O)Br.O=CO: barrier 24.4 ± 0.5 kcal/mol; energy change 8.1 ± 0.5 kcal/mol  (loss of formic acid)
- NC=O.O=C(O)Br: barrier 36.5 ± 0.5 kcal/mol; energy change -3.5 ± 0.5 kcal/mol

# OC1CC1(Cl)Cl
- C=C(Cl)C=O.Cl: barrier 34.5 ± 0.5 kcal/mol; energy change -6.7 ± 0.4 kcal/mol  (loss of hydrogen chloride)
- C=C(Cl)C(O)Cl: barrier 43.4 ± 0.5 kcal/mol; energy change -15.7 ± 0.4 kcal/mol
- ClC1(Cl)C=C1.O: barrier 78.1 ± 0.4 kcal/mol; energy change 29.8 ± 0.4 kcal/mol  (loss of water)

# C/N=c1/oc(Cl)cs1.CC#CSN
- CC#CS(=N)C1(Cl)CS/C(=N\C)O1: barrier 31.8 ± 0.9 kcal/mol; energy change 13.1 ± 0.9 kcal/mol  (addition)
- C=C=C(SN)C1(NC)OC(Cl)=CS1: barrier 37.6 ± 1.0 kcal/mol; energy change -8.0 ± 0.9 kcal/mol  (addition)
- C=C=C(SN)N(C)C1OC(Cl)=CS1: barrier 41.4 ± 0.9 kcal/mol; energy change -3.7 ± 0.9 kcal/mol  (addition)

# COCN(O)C(N)C#CON
- CO/C=N/C(N)C#CON.O: barrier 63.5 ± 0.8 kcal/mol; energy change -33.1 ± 0.8 kcal/mol  (loss of water)
- CO/C=N\C(N)C#CON.O: barrier 63.6 ± 0.8 kcal/mol; energy change -28.6 ± 0.8 kcal/mol  (loss of water)

# C=C1OCCOC1=C=O
- C=COC(=C)C(=O)C=O: barrier 59.8 ± 0.4 kcal/mol; energy change -5.7 ± 0.4 kcal/mol
- C=COC(=C=O)C(C)=O: barrier 67.7 ± 0.5 kcal/mol; energy change -11.1 ± 0.4 kcal/mol
- C=COC(=C=O)C(=C)O: barrier 79.8 ± 0.4 kcal/mol; energy change 3.9 ± 0.4 kcal/mol
- C#CC(=C=O)OCCO: barrier 80.2 ± 0.4 kcal/mol; energy change 26.7 ± 0.4 kcal/mol

# C=C(S)/C=C/C.N#CSCC=S
- C/C=C/C(=S)C/N=C/SCC=S: barrier 32.2 ± 0.9 kcal/mol; energy change -11.8 ± 0.8 kcal/mol  (addition)
- C=CC(/N=C/SCC=S)C(=C)S: barrier 45.1 ± 0.8 kcal/mol; energy change -2.2 ± 0.8 kcal/mol  (addition)
- CC=C=C(S)C/N=C/SCC=S: barrier 47.9 ± 0.8 kcal/mol; energy change 5.8 ± 0.8 kcal/mol  (addition)

# C=C(COC)/C(CC)=C(\C)N
- CCC1=C(COC)CC1(C)N: barrier 36.4 ± 0.8 kcal/mol; energy change 7.2 ± 0.8 kcal/mol  (ring closure (ring of 4))
- C=C=C(CC)C(=C)N.COC: barrier 86.4 ± 2.2 kcal/mol; energy change 34.5 ± 0.8 kcal/mol
- C.C=C(COC)C(=C=N)CC: barrier 106.6 ± 2.2 kcal/mol; energy change 23.6 ± 0.8 kcal/mol  (loss of methane)

# N=N[SiH2]C=O
- N#N.OC=[SiH2]: barrier 12.6 ± 0.4 kcal/mol; energy change -21.2 ± 0.3 kcal/mol  (loss of nitrogen)
- NN=[SiH2].[C-]#[O+]: barrier 37.2 ± 0.4 kcal/mol; energy change 8.8 ± 0.3 kcal/mol  (loss of carbon monoxide)
- N=N/[SiH]=C/O: barrier 63.8 ± 0.4 kcal/mol; energy change 17.6 ± 0.4 kcal/mol  ([1,3] hydrogen shift)

# N=C1CCC1F
- F.N=C1C=CC1: barrier 67.6 ± 0.4 kcal/mol; energy change 14.8 ± 0.4 kcal/mol  (loss of hydrogen fluoride)
- CCC(F)C#N: barrier 85.8 ± 0.4 kcal/mol; energy change -19.0 ± 0.4 kcal/mol

# CC(C)(F)C(=S)CF
- CC(C)(F)/C(S)=C\F: barrier 57.5 ± 0.6 kcal/mol; energy change 4.3 ± 0.6 kcal/mol  ([1,3] hydrogen shift)
- C[C@@]1(F)S[C@@]1(C)CF: barrier 58.7 ± 0.6 kcal/mol; energy change -1.7 ± 0.6 kcal/mol
- C=C(C)C(=S)CF.F: barrier 61.5 ± 0.6 kcal/mol; energy change 13.9 ± 0.6 kcal/mol  (loss of hydrogen fluoride)
- CC(C)(F)C1(F)CS1: barrier 63.1 ± 0.6 kcal/mol; energy change -2.6 ± 0.6 kcal/mol

# CC1(Cl)CCN=C1CO
- CC1=C(CO)N=CC1.Cl: barrier 47.0 ± 0.6 kcal/mol; energy change 17.6 ± 0.6 kcal/mol  (loss of hydrogen chloride)
- C[C@@]1(Cl)CCN[C@@]12CO2: barrier 49.2 ± 0.6 kcal/mol; energy change 20.8 ± 0.6 kcal/mol
- C=C1CCN=C1CO.Cl: barrier 49.7 ± 0.7 kcal/mol; energy change 18.0 ± 0.6 kcal/mol  (loss of hydrogen chloride)
- CC1=CCN=C1CO.Cl: barrier 50.0 ± 0.7 kcal/mol; energy change 13.0 ± 0.6 kcal/mol  (loss of hydrogen chloride)
- CC1(Cl)CCN/C1=C/O: barrier 75.5 ± 0.6 kcal/mol; energy change 9.4 ± 0.6 kcal/mol  ([1,3] hydrogen shift)
- C=C1N=CCC1(C)Cl.O: barrier 96.5 ± 0.6 kcal/mol; energy change 13.1 ± 0.6 kcal/mol  (loss of water)

# NC1(C(C#CCl)CBr)CC1
- Br.C=C(C#CCl)C1(N)CC1: barrier 58.2 ± 0.7 kcal/mol; energy change 17.7 ± 0.7 kcal/mol  (loss of hydrogen bromide)
- ClC=C=CCBr.N=C1CC1: barrier 62.9 ± 0.7 kcal/mol; energy change 29.1 ± 0.7 kcal/mol
- ClC=C=CCBr.NC1=CC1: barrier 69.6 ± 0.7 kcal/mol; energy change 42.2 ± 0.7 kcal/mol
- CCC(=N)C(C#CCl)CBr: barrier 86.6 ± 0.7 kcal/mol; energy change -11.8 ± 0.7 kcal/mol
- ClC#CCCBr.N=C1CC1: barrier 108.9 ± 0.7 kcal/mol; energy change 33.4 ± 0.7 kcal/mol